Isomers, calculated energies in kcal/mol (electronic energies, gas phase; best shapes found; from a machine-learned potential)

C=Cc1conc1S  0.0
C=Cc1co[nH]c1=S  6.9 ± 0.6
C=C/C(C=O)=C1/NS1  16.5 ± 0.6
S=C1NOC2CC=C12  45.2 ± 0.6

CC[C@H]1CC[C@H](O)OC1  0.0
C[C@H]1[C@@H](CO)CO[C@@H]1C  8.0 ± 0.4
CCC1COCCOC1  22.7 ± 0.4
C=COCC(CC)CO  26.3 ± 0.4

C=C1C2=NC2SC1(C)C  0.0
CC1(C)CC1=C=NC=S  1.7 ± 0.6
CC1(C)[S+]=CC2=C1C[N-]2  31.9 ± 2.1

C=C(N)C1=CC(O)NC=C1  0.0
C=C(N)C1=CC=NC(O)C1  2.5 ± 0.7
C=C(N)/C(=C/C=O)CC=N  15.0 ± 0.7
C=C(N)C(/C=C\O)=C/C=N  18.7 ± 0.7
C=C(N)C(/C=C/O)=C/C=N  21.2 ± 0.7
N[C@]12C[C@@H]3N[C@H](O)C=C1[C@@H]32  64.3 ± 0.7
N[C@]12C[C@@H]3N[C@@H](O)C=C1[C@@H]32  65.1 ± 0.7

OCC1CCSCC1  0.0
C[C@H]1SCC[C@@H]1CO  0.8 ± 0.6
C=CC(CO)CCS  20.5 ± 0.6
C[C@H]1OC[C@H]1CCS  27.5 ± 0.6
CC1[SH+][CH-]CC1CO  58.4 ± 0.6

C=C(C=N)NCF  0.0
FCN=C1CNC1  20.9 ± 0.5
FCNC1=CNC1  26.4 ± 0.5
CNC=C=NCF  28.7 ± 0.5